Calculated reaction energies (electronic energies, gas phase; relative to separate molecules; products apart, ions in contact; closed-shell steps only)

product, reaction energy (kcal/mol)

C=CON(C)C(O)=C=O
C/N=C(/O)C(=O)CC=O	-73.4 ± 0.6
C/N=C(\O)C(=O)CC=O	-74.2 ± 0.7

CN1SC1N
CN([S-])C=[NH2+]	-15.0 ± 0.4
C[NH+]([S-])C=N	8.3 ± 0.4
C/N=C(\N)S	-21.9 ± 0.3
C/N=C(/N)S	-23.3 ± 0.4
C=NC(N)S	-8.8 ± 0.3
C/N=C\SN	-7.9 ± 0.3

C=C1OC1SC.S=C1C[C@H]2O[C@@H]12
CS[C@H]1S[C@@]2(CC1=O)C[C@H]1O[C@H]12	-71.8 ± 0.9
CS[C@H]1S[C@]2(CC1=O)C[C@H]1O[C@H]12	-73.9 ± 0.8
CS[C@@H]1O[C@@]1(C)SC1=C[C@H]2O[C@@H]12	-15.1 ± 0.8
CS[C@@H]1O[C@@H]1CSC1=C[C@H]2O[C@@H]12	-11.8 ± 0.8
C=C1O[C@@H]2CC(=S)[C@@H]2O[C@H]1SC	-60.8 ± 0.8

C=C[S+](C)OCOC
C=C[S+](C)OC.C=O	8.9 ± 0.6

O[SiH2]C1=C=CCNO1
C#CC(=O)[SiH2]O.C=N	-29.8 ± 0.6

C=CC1CC1=N.C[C@]1(N)P[C@H]1N
C[C@H](N[C@@H]1P[C@]1(C)N)[C@H]1CC1=N	-19.6 ± 0.8
C[C@]1(NCC[C@H]2CC2=N)P[C@H]1N	-16.4 ± 0.8